[1,3] hydrogen shift, calculated barrier and reaction energy (electronic energies, gas phase; closed-shell steps only)

barrier, reaction energy in kcal/mol
C[C@@](Cl)(C#N)[C@@](C)(N)S → C[C@@](Cl)(C#N)[C@@](C)([NH3+])[S-]: 29.8 ± 0.6, +17.3 ± 0.6
C/C(O)=N/CS → C/C(O)=[NH+]/C[S-]: 35.0 ± 0.4, +25.7 ± 0.4
NC1=NC(=S)CCC1O → N=C1NC(=S)CCC1O: 40.6 ± 0.6, -6.7 ± 0.6
C/C=C(\CC)C(=O)NCF → C/C=C(CC)/C(O)=N\CF: 44.9 ± 0.7, +15.3 ± 0.7
C=C(N)N(CC)C(C)(C)Cl → C=C([NH-])[NH+](CC)C(C)(C)Cl: 50.6 ± 0.7, +39.4 ± 0.7
C=C(NO)C(CC)NC#N → CCC(NC#N)/C(C)=N\O: 53.9 ± 0.7, -14.3 ± 0.7
CSC(N)OCN=O → CSC(N)O/C=N/O: 59.5 ± 0.6, -20.1 ± 0.6
CCC/C=C(/N)S → CCCCC(=N)S: 61.2 ± 0.5, -5.6 ± 0.5
CS(=O)(=O)/C=C/C#N → C=S(=O)(O)/C=C/C#N: 62.5 ± 0.6, +45.4 ± 0.6
CCCSCC(=O)NP → CCCS/C=C(/O)NP: 66.0 ± 0.7, +20.6 ± 0.6
N#C/C=C\O → N#CCC=O: 66.2 ± 0.4, -0.4 ± 0.3
NCC(=O)C[SiH2]N → N/C=C(/O)C[SiH2]N: 67.1 ± 0.5, +12.2 ± 0.5
CC(=O)/C=C/C#N → C=C(O)/C=C/C#N: 68.5 ± 0.5, +7.3 ± 0.5
S=C=N[C@H]1C[C@H]2CCCC1=N2 → S=C=NC1=C2CCCC(C1)N2: 69.0 ± 2.1, -10.6 ± 0.8
C[SiH2]N/C(CO)=C(\C)C(C)C → C[SiH2]/N=C(\CO)C(C)C(C)C: 69.2 ± 0.8, +2.2 ± 0.8
C=N/C(=N/C(C)=O)OC → C=N/C(=N/C(=C)O)OC: 69.8 ± 0.6, +17.0 ± 0.6
C/N=C/C(C)N → CN/C=C(\C)N: 69.8 ± 0.4, +4.0 ± 0.4
CNO[C@H](C(=O)SC)[C@@H](C)Cl → CNO/C(=C(/O)SC)C(C)Cl: 72.2 ± 0.8, +19.7 ± 0.8
C=Cc1c(NS)coc1CBr → C=CC1=C(CBr)OC/C1=N/S: 72.2 ± 0.8, +4.1 ± 0.8
CCC/C(O)=C(/C)N → [CH2-]/C([NH3+])=C(\O)CCC: 72.3 ± 0.6, +65.2 ± 0.6
C=CO[C@H](C)[C@H](C)N → C=CO[C-](C)C(C)[NH3+]: 73.7 ± 0.6, +67.9 ± 0.6
C=C(N)C(C)OCC → [CH-]=C([NH3+])C(C)OCC: 79.2 ± 0.6, +74.9 ± 0.6
C=CC/C(C)=C(/C)C1(O)CC1 → C/C=C/C(C)=C(/C)C1(O)CC1: 80.4 ± 0.4, -5.6 ± 0.4
c1ccc(Cc2ccccc2)cc1 → C1=CC/C(=C/c2ccccc2)C=C1: 88.2 ± 0.6, +29.5 ± 0.5
c1ccc(Cc2ccncc2)cc1 → C1=C/C(=C\c2ccccc2)CC=N1: 89.6 ± 0.9, +27.3 ± 0.9